Computed activation energies (gas phase, electronic energies; relative to separate molecules; closed-shell steps only)

**C=C/C=C/CC.C=CC(=C)OC**
1. C=C[C@H]1CC=C(OC)C[C@@H]1CC; barrier 26.2 ± 0.5 kcal/mol
**Br.C#C/C=C\C=C**
1. C=C=CC(Br)C=C; barrier 28.7 ± 0.5 kcal/mol
2. C#CC/C=C\CBr; barrier 29.3 ± 0.5 kcal/mol
3. C#CC(Br)/C=C/C; barrier 35.0 ± 0.5 kcal/mol
4. C#CCC(Br)C=C; barrier 35.4 ± 0.6 kcal/mol
5. C=CCC=C=CBr; barrier 38.0 ± 0.5 kcal/mol
6. C=C/C=C\C=C\Br; barrier 44.1 ± 0.5 kcal/mol
**C/C(=C\c1ccc(N)cc1)c1cccs1**
1. C/C(=C\C1=CCC(=N)C=C1)c1cccs1; barrier 81.8 ± 1.1 kcal/mol
**C/C=C/S(C)=O.C=COC**
1. COC1CC(C)[CH-][S+](C)O1; barrier 34.4 ± 0.7 kcal/mol
2. [CH2-][S+](/C=C/C)OC(C)OC; barrier 55.4 ± 0.7 kcal/mol
3. C/C=[C-]/[S+](C)OC(C)OC; barrier 58.6 ± 0.7 kcal/mol
4. COC1CO[S+](C)[CH-]C1C; barrier 58.6 ± 0.8 kcal/mol
5. CC[C@H](OC)[C@@H](C)C=S=O; barrier 60.0 ± 2.1 kcal/mol
6. C=C(OC)C(C)[CH-][S+](C)O; barrier 61.0 ± 0.7 kcal/mol
7. C=COCC(C)[CH-][S+](C)O; barrier 64.0 ± 0.7 kcal/mol
**FC(=S)N1CSCP1**
1. FPCSCN=C=S; barrier 41.0 ± 0.6 kcal/mol
2. C=PN(CS)C(F)=S; barrier 55.6 ± 0.7 kcal/mol
3. F.S=C1N2CSCP12; barrier 57.9 ± 0.6 kcal/mol
4. F/C(S)=[N+]1/CSC[P-]1; barrier 62.2 ± 0.6 kcal/mol
5. C1N=PCS1.FC=S; barrier 64.4 ± 2.1 kcal/mol
**C/C(=C\c1ccc(F)cc1)C1CC1**
1. C=C(/C=C1/C=CC(F)=CC1)C1CC1; barrier 53.9 ± 1.0 kcal/mol
**B.C=C/C=C/Cl**
1. BC(Cl)CC=C; barrier -5.5 ± 0.4 kcal/mol
2. B[C@H]1CC[C@@H]1Cl; barrier 34.6 ± 0.4 kcal/mol
**C#N.C=C/C=C/c1ccncc1**
1. C1=CC(c2ccncc2)C=NC1; barrier 28.1 ± 0.8 kcal/mol
2. C=C[C@H]1C=N[C@H]2C=NC=CC2=C1; barrier 39.7 ± 0.8 kcal/mol
3. C/C=C\C(C#N)c1ccncc1; barrier 40.9 ± 0.8 kcal/mol
**C=C/C=C/CC(C)=O.N**
1. C=CCC(N)CC(C)=O; barrier 53.2 ± 0.6 kcal/mol
2. CC(=O)C/C=C/CCN; barrier 54.4 ± 0.6 kcal/mol
3. CC(=O)C/C=C/C(C)N; barrier 59.5 ± 0.6 kcal/mol
4. C=CC(N)CCC(C)=O; barrier 63.8 ± 0.6 kcal/mol
5. CC(=O)CC/C=C/CN; barrier 65.3 ± 0.6 kcal/mol
6. C.C=C/C=C/CC(N)=O; barrier 69.2 ± 0.6 kcal/mol
**Br.C=C/C=C/S(C)(=O)=O**
1. CS(=O)(=O)C/C=C/CBr; barrier 37.9 ± 0.6 kcal/mol
2. C=C/C=C/Br.CS(=O)O; barrier 48.0 ± 0.8 kcal/mol
3. C=CCC(Br)S(C)(=O)=O; barrier 49.4 ± 0.6 kcal/mol
**CCN1CC1(C)C**
1. C=C(C)CNCC; barrier 64.9 ± 0.5 kcal/mol
2. CC[NH+]1[CH-]C1(C)C; barrier 65.8 ± 0.5 kcal/mol
3. C=C.CC1(C)CN1; barrier 71.6 ± 0.5 kcal/mol
**C1=CCC=C1.C=C/C=C/COC**
1. C=C[C@H]1[C@H](COC)[C@H]2C=C[C@@H]1C2; barrier 19.9 ± 0.5 kcal/mol